[1,3] hydrogen shift: 15 computed examples (gas phase, electronic energies; closed-shell steps only)

reaction energy in kcal/mol
CC1=C=C(S)CC(N)C1 | CC1=CC([NH3+])CC(S)=[C-]1 | 31.9 ± 0.6
Nc1ccc(C2CCC2)cc1 | N=C1C=CC(C2CCC2)=CC1 | 26.5 ± 0.8
C[C@H]1SCC=C(O)[C@@H]1C | C[C@H]1SCCC(=O)[C@@H]1C | -10.4 ± 0.6
C=C(S)NCC | CC/N=C(/C)S | -8.0 ± 0.4
CONC(SN)C(O)=C=C=N | CONC(SN)C(=O)C=C=N | -21.0 ± 0.8
C[C@H]1C2=NO[C@@H]1[C@H](C)C2 | C[C@H]1C2=C[C@@H](C)[C@H]1ON2 | 36.2 ± 2.1
CCO[SiH](O)S | CCO[SiH]([OH2+])[S-] | 29.3 ± 0.4
O=CCC1=NCCCN1 | O=CC=C1NCCCN1 | -6.8 ± 0.6
C=C(C/C(N)=N\C)ON | C=C(CC(=N)NC)ON | -1.4 ± 0.6
CC(=O)CC1CCC1 | C/C(O)=C/C1CCC1 | 10.1 ± 0.3
CC1=NCNC(C)=C1F | C=C1NCNC(C)=C1F | 6.4 ± 0.6
CC(SN(C)S)C(=N)[SiH2]O | CC([SH+]N(C)[S-])C(=N)[SiH2]O | 38.0 ± 0.7
COC[C@H]1CC[C@@H]1NC(C)=O | COC[C@H]1CC[C@@H]1/N=C(\C)O | 12.9 ± 0.8
CC(C)(C)/N=C/CC[SiH3] | CC(C)(C)N/C=C/C[SiH3] | 3.1 ± 0.6
O=C=C=NC1(S)CSN1 | O=C=C=NC1([S-])CS[NH2+]1 | 12.3 ± 0.6